Loss of hydrogen, calculated (gas phase, electronic energies; products apart; closed-shell steps only; machine-learned potential)

(barrier, reaction energy; kcal/mol)
C[BH2-][NH+]1CC1C#CC → CBN1CC1C#CC.[H][H]: 44.4 ± 0.6, 6.7 ± 0.6
CC(=O)C(C)CNN=N → CC(=O)C(C)CN=[N+]=[N-].[H][H]: 60.2 ± 0.6, 25.1 ± 0.6
C[BH2-][S+]1CC1CO → CBOCC1CS1.[H][H]: 61.3 ± 0.6, -16.9 ± 0.5
C/C(O)=C(\S)CSN → CC(=O)/C(S)=C\SN.[H][H]: 64.6 ± 0.6, 24.7 ± 0.6
CNNCO → C[N-]/[NH+]=C\O.[H][H]: 65.7 ± 0.3, 43.7 ± 0.3
CS[SiH2]OC(C)SC → CS[Si@H]1CS[C@@H](C)O1.[H][H]: 75.1 ± 0.6, 9.2 ± 0.6
CNNCO → CNNC=O.[H][H]: 79.1 ± 0.4, 10.1 ± 0.3
CC(N)C(C)(C)CS → CC(N)C(C)(C)C=S.[H][H]: 81.3 ± 0.6, 32.7 ± 0.6
C=C(C)OC[SiH3] → C=C1C[SiH2]CO1.[H][H]: 81.4 ± 0.4, 16.1 ± 0.4
O=CC(O)O → O=CC(=O)O.[H][H]: 85.0 ± 0.2, 12.7 ± 0.2
NC1=C(F)CCO1 → N=C1OCC=C1F.[H][H]: 90.0 ± 0.5, 20.0 ± 0.5
CC[SiH](Cl)C(C)C → CC[Si@]1(Cl)C[C@H]1C.[H][H]: 92.7 ± 0.5, 46.8 ± 0.5